Loss of water: 4 computed examples (electronic energies, gas phase; products apart; closed-shell steps only)

barrier, reaction energy in kcal/mol
CC(C)(Cl)C1=CCN1O>>CC(C)(Cl)C1=CC=N1.O  53.2 ± 2.1  7.8 ± 0.7
C[C@H](O)C[C@@H]1CCS1>>C/C=C/C1CCS1.O  68.8 ± 0.6  13.1 ± 0.6
C[C@H]1C[C@](O)(CCl)[C@H]1Cl>>C[C@H]1C=C(CCl)[C@H]1Cl.O  78.6 ± 0.6  19.7 ± 0.6
C=C(O)C(C)(CC)C(=O)CC>>C#CC(C)(CC)C(=O)CC.O  79.9 ± 0.4  30.0 ± 0.4